Calculated reactions (gas phase, no zero-point energy; closed-shell steps only)

FC(F)c1ccon1

| product | barrier (kcal/mol) | kind |
|---|---|---|
| O=CC=C=NC(F)F | 71.7 ± 0.7 |  |
| O=C/C=C1\NC1(F)F | 80.8 ± 0.6 |  |
| FC(F)C1=C=CON1 | 114.2 ± 0.6 |  |

N#CCc1ccon1

| product | barrier (kcal/mol) | kind |
|---|---|---|
| N#C/C=C1\C=CON1 | 71.6 ± 0.6 | [1,3] hydrogen shift |
| C1=NC1c1ccon1 | 80.4 ± 2.1 |  |
| [C]1Cc2nocc2N1 | 100.2 ± 0.6 |  |
| N=C1CC2=NOC=C12 | 104.5 ± 0.6 |  |
| N#CCC1=C=CON1 | 110.6 ± 0.6 |  |

Cc1ccon1

| product | barrier (kcal/mol) | kind |
|---|---|---|
| CC1=NC1C=O | 55.9 ± 2.0 | [1,3] shift of a group |
| CN=C=CC=O | 61.5 ± 0.4 |  |
| O=C/C=C1/CN1 | 70.7 ± 0.4 |  |
| CC1=C=CON1 | 107.7 ± 0.4 |  |